Calculated reactions, lowest barriers found (gas phase, electronic energies; products apart; closed-shell steps only)

{
  "reactant": "C/C=C\\C=C=C(Cl)SC",
  "reactions_kj_mol": [
    {
      "product": "C=C/C=C\\C=C(/Cl)SC",
      "barrier": 113,
      "reaction_energy": -70,
      "error": 3,
      "type": "[1,5] hydrogen shift"
    },
    {
      "product": "CS/C(Cl)=C1/C=CC1C",
      "barrier": 165,
      "reaction_energy": -26,
      "error": 3,
      "type": "ring closure (ring of 4)"
    },
    {
      "product": "CSC#C/C=C\\C(C)Cl",
      "barrier": 171,
      "reaction_energy": -14,
      "error": 3,
      "type": "[1,5] shift of a group"
    },
    {
      "product": "C=[S+][C-](Cl)/C=C/C=C\\C",
      "barrier": 172,
      "reaction_energy": 49,
      "error": 3,
      "type": "[1,4] hydrogen shift"
    },
    {
      "product": "CSC(C)/C=C\\C#CCl",
      "barrier": 207,
      "reaction_energy": 33,
      "error": 3,
      "type": "[1,5] shift of a group"
    },
    {
      "product": "CS/C(Cl)=C1/C=CCC1",
      "barrier": 286,
      "reaction_energy": -138,
      "error": 3
    },
    {
      "product": "C=CC1C/C1=C(\\Cl)SC",
      "barrier": 288,
      "reaction_energy": 28,
      "error": 9
    }
  ]
}

{
  "reactant": "S[C@H](Br)[C@@H]1CCCO1",
  "reactions_kj_mol": [
    {
      "product": "Br.S=CC1CCCO1",
      "barrier": 149,
      "reaction_energy": 82,
      "error": 3,
      "type": "loss of hydrogen bromide"
    },
    {
      "product": "Br.S/C=C1\\CCCO1",
      "barrier": 211,
      "reaction_energy": 59,
      "error": 2,
      "type": "loss of hydrogen bromide"
    },
    {
      "product": "OCCC/C=C(\\S)Br",
      "barrier": 279,
      "reaction_energy": 42,
      "error": 2
    },
    {
      "product": "Br/C=C1/CCCO1.S",
      "barrier": 311,
      "reaction_energy": 73,
      "error": 3,
      "type": "loss of hydrogen sulfide"
    },
    {
      "product": "C1CCOC1.S=CBr",
      "barrier": 329,
      "reaction_energy": 113,
      "error": 2
    },
    {
      "product": "S[C@H]1OCCC[C@H]1Br",
      "barrier": 401,
      "reaction_energy": -15,
      "error": 2
    }
  ]
}

{
  "reactant": "C=CC(=N)SCC(O)CNC",
  "reactions_kj_mol": [
    {
      "product": "C=C.CNCC1CSC(=N)O1",
      "barrier": 375,
      "reaction_energy": 31,
      "error": 3,
      "type": "loss of ethylene"
    },
    {
      "product": "C=CC(=N)SC.CNCC=O",
      "barrier": 377,
      "reaction_energy": 63,
      "error": 3
    },
    {
      "product": "C=CC(=N)SCC=O.CNC",
      "barrier": 383,
      "reaction_energy": 70,
      "error": 3,
      "type": "loss of dimethylamine"
    },
    {
      "product": "C=C.CNCC(O)CSC#N",
      "barrier": 439,
      "reaction_energy": 59,
      "error": 3,
      "type": "loss of ethylene"
    }
  ]
}

{
  "reactant": "C=NNCC",
  "reactions_kj_mol": [
    {
      "product": "C=C.CN=N",
      "barrier": 240,
      "reaction_energy": 102,
      "error": 2,
      "type": "loss of ethylene"
    },
    {
      "product": "C#N.CCN",
      "barrier": 245,
      "reaction_energy": -51,
      "error": 2,
      "type": "loss of hydrogen cyanide"
    },
    {
      "product": "CC/N=N/C",
      "barrier": 267,
      "reaction_energy": -9,
      "error": 1,
      "type": "[1,3] hydrogen shift"
    },
    {
      "product": "[CH2-]/[NH+]=N\\CC",
      "barrier": 296,
      "reaction_energy": 71,
      "error": 2,
      "type": "[1,4] shift of a group"
    },
    {
      "product": "[CH]NNCC",
      "barrier": 342,
      "reaction_energy": 169,
      "error": 2,
      "type": "[1,2] hydrogen shift"
    }
  ]
}